[1,3] hydrogen shift: 8 computed examples (gas phase, electronic energies; closed-shell steps only; machine-learned potential)

reaction energy in kcal/mol
O=C(CO)CCO>>OC/C=C(\O)CO  12.1 ± 0.3
N#CCC(=O)CO>>N#C/C=C(\O)CO  4.3 ± 0.5
CC(=N)NOC(C)(N)C#N>>C/C(N)=N\OC(C)(N)C#N  -8.0 ± 0.7
O=C(CC(F)F)C(O)[N+](=O)[O-]>>O=C(CC(F)F)/C(O)=[N+](/[O-])O  4.0 ± 0.8
CC(=O)NC(O)C(C)=O>>CC(=O)C(O)/N=C(\C)O  14.3 ± 0.6
CSCC(=O)CO>>CS/C=C(\O)CO  8.2 ± 0.5
NC(=O)[C@H](O)C(=O)C[C@H]1CO1>>N=C(O)[C@H](O)C(=O)C[C@H]1CO1  19.1 ± 0.8
C=CNC(C)=C=O>>C/C=N/C(C)=C=O  -8.9 ± 0.5